Isomers, calculated energies in kcal/mol (gas phase, no zero-point energy; best shapes found)

isomer,energy
Cn1[nH]c(=N)n(C)c1=O,0
C=NC1(O)NC(=N)N1C,25 ± 1
CN1OC12NC(=N)N2C,69 ± 1
CN([O-])C1=[N+](C)C(=N)N1,72 ± 1

isomer,energy
C=CC(C)C(=O)Cl,0
C=CO/C(Cl)=C\C,26 ± 1
C=C[C@]1(Cl)O[C@@H]1C,28 ± 1
CC1CC=[O+][C-]1Cl,55 ± 2

isomer,energy
C=C=NC1/C(=N\C)N1C,0
CN1[C]C1N(C)CC#N,6 ± 1
C/N=C1/C=N[C]CN1C,7 ± 1
CN1C=C1N(C)CC#N,12 ± 1
C=[N+]1[CH-]C1N(C)CC#N,16 ± 1

isomer,energy
CC1CN/C1=C/CN,0
CC(C#CCN)CN,6 ± 1
CC(/C=C1\CN1)CN,15 ± 1
CC(=C=[C-]C[NH3+])CN,61 ± 1

isomer,energy
CC1=N[SiH2]COC1=O,0
C=C1N[SiH2]COC1=O,0
C=C(C=O)N[SiH2]C=O,16 ± 1
C=C1N[SiH2][C@H]2O[C@@]12O,21 ± 1
CC1=C([O-])OC[SiH]=[NH+]1,27 ± 1
C1OC2=C(CO2)N[SiH2]1,43 ± 1
C=C1N2[SiH2]COC12O,45 ± 1

isomer,energy
C=C/C(C)=[O+]/[B-](F)(F)F,0
C=CC(C)(F)OB(F)F,12 ± 1
C=C=C(C)[OH+][B-](F)(F)F,30 ± 1

isomer,energy
C/C=C1/CNC=C1P,0
C/C=C(\C#CP)CN,23 ± 1
C/C=C(/CN)C1=[PH]=C1,28 ± 1
C=CC(=C=CP)CN,29 ± 1
CCC1=C=C(P)NC1,46 ± 1

isomer,energy
NC1CNC(=O)CC1=O,0
NC1CNC(=O)C=C1O,3 ± 1
NC1CNC(O)=CC1=O,10 ± 1
NC1CN=C(O)CC1=O,10 ± 1
CC(=O)C(N)CN=C=O,11 ± 1
N=CCNC(=O)CC=O,17 ± 1
O=C1C[C@]2(O)N[C@@H]2CN1,19 ± 1
O=C1C[C@]2(O)NC[C@H]1N2,20 ± 1
C=C(O)C(N)CN=C=O,22 ± 1
C=NC(=O)CC(=O)CN,28 ± 1
C=NC(=O)C/C(O)=C/N,34 ± 1

isomer,energy
COCC=C=[N+](C)C,0
CN=C=CC[O+](C)C,18 ± 1
C[OH+]C/C=C1\CN1C,32 ± 1

isomer,energy
CC(=O)C1=CCC1Cl,0
CC(=O)[C@]1(Cl)[C@H]2C[C@H]21,17 ± 1
C=C(O)[C@]1(Cl)[C@H]2C[C@H]21,30 ± 1
C/C(O)=C(\Cl)C1=CC1,31 ± 1